Calculated start, saddle point and product (electronic energies, gas phase; from a machine-learned potential, ±0.02 eV)

CC12[NH2+][BH-]1C2C(=O)Cl → C/C(BN)=C\C(=O)Cl

15
reactant, positions in Å
C 0.71 -0.24 1.79
C 0.22 -0.40 0.39
N 1.11 -0.40 -0.81
B -0.24 -1.23 -0.78
C -1.04 0.08 -0.27
C -1.06 1.31 -1.06
O -0.13 1.96 -1.45
Cl -2.72 1.80 -1.54
H 1.03 0.78 1.99
H 1.55 -0.91 1.98
H -0.09 -0.49 2.48
H 1.23 0.48 -1.30
H 1.97 -0.92 -0.68
H -0.46 -2.29 -1.23
H -1.97 -0.14 0.24

15
transition state, 0.79 eV above the reactant
C 1.78 -0.27 -0.30
C 0.59 0.48 0.16
N -0.37 -0.70 1.52
B -0.45 0.75 1.24
C -0.67 0.76 -0.47
C -1.39 -0.24 -1.23
O -1.23 -1.43 -1.19
Cl -2.69 0.43 -2.26
H 2.42 -0.57 0.53
H 1.52 -1.14 -0.91
H 2.35 0.42 -0.94
H -0.70 -1.39 0.87
H 0.13 -1.07 2.32
H -0.80 1.63 1.95
H -0.89 1.80 -0.66

15
product, -1.84 eV relative to the reactant
C 0.85 -1.09 -0.37
C -0.05 0.03 0.06
N 0.54 -0.15 2.57
B -0.15 0.50 1.55
C -0.84 0.70 -0.81
C -0.92 0.41 -2.25
O -0.33 -0.42 -2.87
Cl -2.07 1.49 -3.09
H 1.40 -1.51 0.47
H 0.28 -1.89 -0.85
H 1.57 -0.75 -1.11
H 1.14 -0.94 2.43
H 0.47 0.14 3.53
H -0.84 1.43 1.84
H -1.47 1.51 -0.47

Changing bonds at start, saddle and product (Å; atoms numbered as listed): C2–N3 1.50, 2.04, 2.59; B4–C5 1.62, 1.73, 2.47


CC(C)(O)NSN → CC(C)(N)O.N=S

17
reactant, positions in Å
C 0.78 0.89 -0.73
C -0.57 0.27 -0.38
C -1.56 1.32 0.07
O -1.14 -0.33 -1.53
N -0.40 -0.68 0.72
S 0.52 -2.07 0.41
N 1.98 -1.85 1.20
H 1.46 0.11 -1.08
H 1.21 1.38 0.14
H 0.65 1.62 -1.52
H -2.51 0.85 0.33
H -1.74 2.03 -0.73
H -1.18 1.86 0.94
H -0.52 -1.00 -1.84
H -1.28 -0.92 1.15
H 2.53 -1.08 0.83
H 1.89 -1.78 2.20

17
transition state, 2.17 eV above the reactant
C 0.88 0.72 -0.95
C -0.47 0.31 -0.39
C -1.24 1.48 0.17
O -1.28 -0.29 -1.36
N -0.24 -0.67 0.72
S 0.51 -2.26 0.29
N 1.84 -1.74 1.18
H 1.44 -0.16 -1.27
H 1.47 1.24 -0.20
H 0.71 1.37 -1.80
H -2.22 1.15 0.52
H -1.39 2.22 -0.61
H -0.70 1.94 0.99
H -0.77 -1.00 -1.76
H -1.08 -0.76 1.30
H 0.83 -0.66 1.29
H 1.82 -2.26 2.06

17
product, 1.23 eV relative to the reactant
C 0.95 0.82 -0.57
C -0.47 0.42 -0.22
C -1.36 1.62 0.05
O -1.09 -0.29 -1.28
N -0.42 -0.50 0.93
S 0.53 -2.63 0.25
N 2.09 -2.55 0.09
H 1.56 -0.06 -0.77
H 1.40 1.38 0.25
H 0.93 1.45 -1.46
H -2.37 1.29 0.29
H -1.40 2.25 -0.83
H -0.96 2.20 0.88
H -0.59 -1.11 -1.38
H -1.35 -0.71 1.27
H 0.12 -0.12 1.70
H 2.52 -2.84 0.97

Bond lengths, start to saddle to product (Å; atoms in order): N5–S6 1.69, 1.81, 2.43; N7–H16 1.01, 1.49, 3.51; N5–H16 2.95, 1.21, 1.01


CC(C)=C/C=N/O → C=C(C)/C=C\NO ([1,5] hydrogen shift)

16
reactant, positions in Å
C -0.49 -0.90 -1.09
C -0.85 0.15 -0.08
C -2.27 0.63 -0.12
C 0.01 0.67 0.82
C 1.41 0.34 1.01
N 2.10 -0.32 0.16
O 3.41 -0.48 0.63
H -1.39 -1.42 -1.42
H 0.22 -1.61 -0.68
H -0.02 -0.44 -1.96
H -2.52 1.01 -1.12
H -2.46 1.42 0.61
H -2.95 -0.20 0.08
H -0.37 1.42 1.50
H 1.90 0.70 1.91
H 3.83 -0.97 -0.08

16
transition state, 1.50 eV above the reactant
C -0.39 -0.65 -1.14
C -0.85 0.32 -0.23
C -2.32 0.44 0.07
C 0.07 1.04 0.54
C 1.36 0.55 0.74
N 1.86 -0.44 0.00
O 2.81 -1.15 0.77
H -1.12 -1.36 -1.51
H 0.82 -1.02 -0.47
H 0.32 -0.33 -1.89
H -2.84 0.87 -0.79
H -2.51 1.06 0.94
H -2.74 -0.55 0.24
H -0.27 1.83 1.20
H 1.95 0.87 1.58
H 3.42 -1.49 0.11

16
product, 0.62 eV relative to the reactant
C -0.67 -0.44 -1.44
C -0.95 0.24 -0.32
C -2.38 0.35 0.17
C 0.06 0.92 0.49
C 1.34 0.53 0.66
N 1.95 -0.56 0.04
O 2.87 -1.17 0.95
H -1.45 -0.95 -1.99
H 1.27 -1.28 -0.21
H 0.33 -0.46 -1.86
H -3.02 0.82 -0.57
H -2.44 0.93 1.09
H -2.79 -0.64 0.38
H -0.24 1.81 1.03
H 2.01 1.08 1.30
H 3.68 -1.20 0.44

Bond lengths, start to saddle to product (Å; atoms in order): C1–H9 1.09, 1.43, 2.44; N6–H9 2.43, 1.28, 1.02